Calculated reaction path (gas phase, electronic energies; machine-learned potential, ±0.02 eV)

CC1(C)CBCO1 → CC1(C)C=[BH-]C[OH+]1 (hydrogen shift)

Start (Å)
C 0.407 -1.771 0.685
C -0.080 -0.436 0.162
C -1.546 -0.516 -0.250
C 0.770 0.137 -0.982
B 0.731 1.673 -0.726
C 0.178 1.828 0.727
O 0.056 0.499 1.248
H 1.449 -1.693 0.993
H -0.186 -2.078 1.546
H 0.323 -2.535 -0.087
H -1.910 0.455 -0.588
H -1.680 -1.229 -1.063
H -2.151 -0.831 0.599
H 0.486 -0.216 -1.972
H 1.824 -0.148 -0.836
H 1.068 2.552 -1.450
H -0.796 2.341 0.719
H 0.817 2.402 1.401

Saddle point (Å), 2.43 eV above the start
C 0.330 -1.866 0.457
C -0.102 -0.485 0.021
C -1.606 -0.391 -0.119
C 0.740 0.151 -1.069
B 0.792 1.614 -0.893
C 0.218 1.840 0.591
O 0.388 0.445 1.121
H 1.401 -1.891 0.648
H -0.202 -2.178 1.355
H 0.109 -2.573 -0.342
H -1.926 0.609 -0.396
H -1.909 -1.063 -0.920
H -2.109 -0.701 0.796
H 1.080 -0.462 -1.893
H 1.340 0.369 0.399
H 1.251 2.459 -1.592
H -0.835 2.096 0.700
H 0.801 2.464 1.262

Product (Å), +1.94 eV from the start
C 0.466 -1.809 0.387
C -0.113 -0.484 -0.061
C -1.628 -0.511 -0.081
C 0.544 0.192 -1.212
B 0.777 1.602 -0.989
C 0.306 1.907 0.515
O 0.208 0.503 1.121
H 1.549 -1.740 0.499
H 0.012 -2.161 1.314
H 0.267 -2.544 -0.392
H -2.020 0.485 -0.278
H -1.934 -1.150 -0.908
H -2.049 -0.906 0.845
H 0.739 -0.421 -2.083
H 1.133 0.285 1.310
H 1.229 2.447 -1.698
H -0.699 2.302 0.651
H 0.976 2.439 1.186

Bond lengths, start to saddle to product (Å; atoms in order): C4–H15 1.10, 1.60, 2.59; O7–H15 2.81, 1.20, 0.97